Loss of ethane: 5 computed examples (gas phase, electronic energies; products apart; closed-shell steps only; ±0.6 kcal/mol)

(barrier, reaction energy; kcal/mol)
CC#CC(N)(S)CC → CC.CC#CC(N)=S: 77.0, 3.2
CC[C@](N)(O)[C@H](C)SN → CC.CC(SN)C(N)=O: 79.8, -4.6
CC[SiH]([SiH3])CC → CC.CC[SiH]=[SiH2]: 82.5, 45.3
CCC1=NCCCP1 → C1=NCCCP=1.CC: 83.2, 44.4
CCC1OCN(C)C1=O → CC.C[n+]1cocc1[O-]: 85.3, 38.0